[1,3] shift of a group: 6 computed examples (gas phase, no zero-point energy; closed-shell steps only; from a machine-learned potential, ±0.6 kcal/mol)

(reaction energy; kcal/mol)
C=NC(C)(Br)SC → CS/C(C)=N/CBr: -6.7
C/C(=[NH+]/CCl)O[B-](F)(F)F → CC(F)(NCCl)OB(F)F: +24.4
OCOB(CO)COCF → C=[O+][B-](O)(CO)COCF: +14.7
O=C(CP)CCl → C=C(CCl)OP: +8.2
CC(C)(C)C(Cl)OCSC=O → CC(C)(C)C(Cl)OCOC=S: +6.6
O=C=C=C1NNBO1 → N=C1OBNC1=C=O: -29.1